[4+2] cycloaddition, calculated barrier and reaction energy (electronic energies, gas phase; relative to separate molecules; closed-shell steps only)

(barrier, reaction energy; kJ/mol)
O=CO.SCCc1ccccc1 → O[C@H]1O[C@@H]2C=C[C@@]1(CCS)C=C2: 236 ± 4, 160 ± 4
C#CCCS.Nc1ccccc1 → NC1=C[C@H]2C=C[C@@H]1C=C2CCS: 170 ± 4, -20 ± 4
C=CN(C)C.SCc1ccccc1 → CN(C)[C@H]1C[C@H]2C=C[C@@H]1C(CS)=C2: 154 ± 4, 23 ± 4
CC(=O)CS.c1cc[nH]c1 → C[C@]1(CS)O[C@H]2C=C[C@@H]1N2: 137 ± 3, 67 ± 3
C#N.SCOc1ccccc1 → SCOC1=C[C@H]2C=C[C@@H]1C=N2: 198 ± 3, 99 ± 3
C=C/C=C/OC.CC(=O)NCS → CO[C@H]1C=CC[C@](C)(NCS)O1: 150 ± 4, -19 ± 4
C1=CCC=C1.SCc1cccs1 → SCC1=C[C@H]2[C@@H](S1)[C@@H]1C=C[C@H]2C1: 104 ± 4, -52 ± 4
C=P.COc1ccc(CS)cc1 → CO[C@@]12C=C[C@@](CS)(C=C1)PC2: 78 ± 4, -21 ± 4
C=CC=C.CC(=O)OCN=[N+]=[N-] → CC1(OCN=[N+]=[N-])CC=CCO1: 171 ± 4, -33 ± 4
C=CC(N)C=S.C=CC([SiH3])=S → N[C@H](C=S)[C@H]1CC=C([SiH3])SC1: 52 ± 3, -186 ± 3
CON1C=NC(Br)=C1.CSN1C=C(C=N)S1 → CON1[C@H]2C(Br)=N[C@@H]1N[C@@H]2C1=CN(SC)S1: 90 ± 5, -34 ± 5
C#CCCS.c1cc[nH]c1 → SCCC1=C[C@H]2C=C[C@@H]1N2: 138 ± 3, -19 ± 3
O=CCS.c1cc[nH]c1 → SC[C@H]1O[C@H]2C=C[C@@H]1N2: 110 ± 3, 46 ± 3
C=CC=C.O=C(O)CCS → OC1(CCS)CC=CCO1: 172 ± 3, -30 ± 3
C=CC#CC1=COO1.C=N/C=C/SC → C=N[C@H]1CC=C=C(C2=COO2)[C@@H]1SC: 111 ± 9, -67 ± 4